Calculated start, saddle point and product (gas phase, no zero-point energy; ±0.6 kcal/mol)

CC(Br)/N=N\C(=O)NCO → C/C(Br)=N/N=C(\O)NCO ([1,5] hydrogen shift)

Start (Å)
C 2.4 2.1 -1.3
C 1.4 1.2 -0.7
Br -0.0 2.3 0.1
N 0.8 0.3 -1.7
N 0.0 -0.6 -1.3
C -0.3 -0.8 0.1
O 0.5 -1.0 0.9
N -1.7 -1.0 0.2
C -2.2 -1.3 1.5
O -1.9 -2.6 1.9
H 2.9 2.7 -0.6
H 3.2 1.4 -1.8
H 2.0 2.6 -2.2
H 1.8 0.6 0.2
H -2.2 -1.1 -0.6
H -3.3 -1.3 1.5
H -1.8 -0.6 2.2
H -0.9 -2.6 2.1

Saddle point (Å), 33 kcal/mol above the start
C 2.5 2.0 -1.2
C 1.2 1.3 -0.8
Br 0.0 2.6 0.1
N 0.7 0.5 -1.7
N -0.4 -0.2 -1.4
C -0.7 -0.4 -0.1
O 0.2 -0.3 0.8
N -1.8 -1.1 0.2
C -2.1 -1.6 1.5
O -1.3 -2.8 1.8
H 3.1 2.3 -0.3
H 3.1 1.2 -1.7
H 2.3 2.8 -1.9
H 1.1 0.4 0.2
H -2.3 -1.4 -0.6
H -3.1 -1.9 1.5
H -1.9 -0.8 2.2
H -0.4 -2.5 1.9

Product (Å), -14 kcal/mol from the start
C 2.4 2.7 -1.2
C 1.0 2.2 -0.9
Br -0.4 3.3 -1.6
N 0.8 1.1 -0.3
N -0.5 0.7 -0.1
C -0.6 -0.5 0.5
O 0.5 -1.1 0.9
N -1.7 -1.0 0.8
C -1.8 -2.4 1.3
O -1.5 -3.4 0.3
H 2.5 3.7 -0.8
H 3.1 2.0 -0.8
H 2.5 2.8 -2.3
H 1.3 -0.5 0.6
H -2.5 -0.7 0.3
H -2.8 -2.6 1.6
H -1.1 -2.5 2.1
H -0.6 -3.3 0.1

Bond lengths, start to saddle to product (Å; atoms in order): C2–H14 1.08, 1.35, 3.13; O7–H14 2.23, 1.29, 0.98


CCC(Cl)=C(C)C → CC=C=C(C)C.Cl (loss of hydrogen chloride)

Start (Å)
C 1.1 -2.0 1.1
C 1.2 -1.1 -0.2
C 0.7 0.3 0.1
Cl 1.8 1.3 1.0
C -0.5 0.8 -0.3
C -0.9 2.2 0.0
C -1.5 0.0 -1.0
H 1.6 -2.9 0.9
H 0.1 -2.2 1.3
H 1.6 -1.5 1.9
H 2.3 -1.0 -0.5
H 0.7 -1.5 -1.0
H -1.3 2.7 -0.9
H -0.1 2.8 0.4
H -1.7 2.2 0.8
H -2.5 0.0 -0.5
H -1.7 0.4 -2.0
H -1.2 -1.0 -1.2

Saddle point (Å), 65 kcal/mol above the start
C 1.6 -1.4 1.4
C 0.3 -0.8 1.4
C -0.2 -0.2 0.3
Cl -1.6 -2.5 -0.2
C -0.5 0.6 -0.6
C 0.3 2.0 -0.6
C -1.4 0.4 -1.8
H 2.4 -0.7 1.5
H 1.7 -2.2 2.2
H 1.8 -2.0 0.5
H -0.5 -1.7 1.2
H -0.1 -0.4 2.4
H 0.9 2.0 0.3
H 0.8 2.1 -1.5
H -0.5 2.8 -0.5
H -2.2 1.2 -1.7
H -0.9 0.6 -2.7
H -1.9 -0.5 -1.7

Product (Å), +25 kcal/mol from the start
C 1.6 -1.5 1.4
C 0.5 -0.6 1.5
C 0.1 0.1 0.5
Cl -1.5 -3.2 0.2
C -0.3 0.9 -0.6
C 0.3 2.2 -0.8
C -1.4 0.4 -1.5
H 2.4 -1.2 2.1
H 1.3 -2.5 1.7
H 2.0 -1.6 0.4
H -1.0 -2.0 0.5
H -0.0 -0.4 2.4
H 1.0 2.5 -0.1
H 0.7 2.2 -1.8
H -0.5 3.0 -0.8
H -2.3 1.1 -1.5
H -1.1 0.4 -2.5
H -1.8 -0.6 -1.3

Changing bonds at start, saddle and product (Å; atoms numbered as listed): C2–H11 1.09, 1.19, 2.28; C3–Cl4 1.75, 2.76, 3.68; Cl4–H11 2.74, 1.89, 1.29


C[C@H]1CCN2C[C@H]12 → CC1=NCCC1C

Start (Å)
C 1.9 0.5 -1.0
C 0.7 -0.2 -0.3
C 0.6 0.3 1.2
C -0.9 0.1 1.5
N -1.6 0.3 0.2
C -1.7 -0.9 -0.6
C -0.6 0.1 -0.9
H 2.8 0.4 -0.5
H 1.9 0.1 -2.0
H 1.7 1.6 -1.1
H 0.9 -1.3 -0.2
H 0.8 1.4 1.2
H 1.2 -0.2 1.9
H -1.1 -0.9 1.8
H -1.3 0.8 2.2
H -1.4 -1.8 -0.2
H -2.6 -0.9 -1.3
H -0.7 0.8 -1.7

Saddle point (Å), 53 kcal/mol above the start
C 1.5 0.2 -1.2
C 0.6 -0.3 -0.0
C 0.7 0.5 1.3
C -0.6 0.2 1.9
N -1.6 -0.0 0.9
C -1.4 -0.9 -1.5
C -0.9 -0.2 -0.3
H 2.6 0.1 -0.9
H 1.4 -0.4 -2.0
H 1.3 1.2 -1.4
H 0.9 -1.3 0.2
H 0.8 1.6 1.0
H 1.6 0.3 1.9
H -0.6 -0.7 2.5
H -1.0 1.0 2.6
H -2.5 -1.1 -1.5
H -0.9 -0.8 -2.4
H -1.1 0.7 -0.8

Product (Å), -26 kcal/mol from the start
C 1.4 0.5 -1.1
C 0.7 -0.2 -0.0
C 0.8 0.4 1.4
C -0.5 0.1 2.0
N -1.5 -0.2 0.9
C -1.5 -0.6 -1.5
C -0.8 -0.3 -0.2
H 2.5 0.6 -0.9
H 1.3 0.1 -2.1
H 1.0 1.6 -1.2
H 1.1 -1.3 -0.0
H 0.9 1.4 1.3
H 1.7 -0.0 1.9
H -0.5 -0.9 2.6
H -0.9 0.9 2.7
H -2.6 -0.7 -1.3
H -1.1 -1.5 -1.9
H -1.3 0.2 -2.2

Changing bonds at start, saddle and product (Å; atoms numbered as listed): N5–C6 1.47, 2.50, 2.43; C7–H18 1.08, 1.15, 2.14; C6–H18 2.22, 1.78, 1.09